Computed activation energies (electronic energies, gas phase; relative to separate molecules; closed-shell steps only)

From Sc1ccc(C2CC2)cc1

| product | barrier (kJ/mol) | kind |
|---|---|---|
| C1=C[C@@H]2S[C@@H]2C=C1C1CC1 | 248 ± 9 |  |
| C/C=C/c1ccc(S)cc1 | 263 ± 9 |  |
| C=CCc1ccc(S)cc1 | 264 ± 9 |  |
| S[C@H]1C=C[C@@]2(C=C1)[C@@H]1C[C@@H]12 | 407 ± 3 |  |


From CC1(O)CCC=C1F

| product | barrier (kJ/mol) | kind |
|---|---|---|
| CC1=C(F)C=CC1.O | 271 ± 2 | loss of water |
| CC1=CCC=C1F.O | 271 ± 2 | loss of water |
| C[C@@]12CCC[C@]1(F)O2 | 295 ± 2 |  |
| C/C(O)=C(\F)C1CC1 | 345 ± 9 | [1,3] shift of a group |
| CC(=O)CC/C=C/F | 357 ± 2 |  |
| CC/C=C(/F)C(C)=O | 365 ± 2 |  |
| C.O=C1CCC=C1F | 368 ± 3 | loss of methane |


From CCSCCF.O=C(O)Br

| product | barrier (kJ/mol) | kind |
|---|---|---|
| Br.O=C(O)CCSCCF | 267 ± 3 |  |
| CC(SCCF)C(O)(O)Br | 336 ± 3 | addition |
| OC(O)(Br)CCSCCF | 342 ± 3 | addition |
| CCSC(CF)C(O)(O)Br | 343 ± 3 | addition |
| O.O=C(Br)CCSCCF | 343 ± 3 |  |


From CCC#CN.OC1N=CN1

| product | barrier (kJ/mol) | kind |
|---|---|---|
| CCC(=C=N)[C@H]1N[C@@H](O)N1 | 68 ± 3 | addition |
| CC/C=C(\N)N1C=NC1O | 155 ± 3 | addition |


From C=CC1=C([O-])OC(=O)C1SC

| product | barrier (kJ/mol) | kind |
|---|---|---|
| C=C/C(=C/C(=O)SC)C(=O)[O-] | 78 ± 3 |  |
| C=CC1(CS)C=C([O-])OC1=O | 265 ± 3 |  |


From C=NC/C(O)=C(\C)COC

| product | barrier (kJ/mol) | kind |
|---|---|---|
| C#N.C=C(O)C(C)COC | 192 ± 3 | loss of hydrogen cyanide |
| C=NC=C=C(C)COC.O | 329 ± 3 | loss of water |


From CC(SCN=O)C(=O)CO

| product | barrier (kJ/mol) | kind |
|---|---|---|
| C=NO.CC(=S)C(=O)CO | 155 ± 3 |  |
| C/C(SCN=O)=C(\O)CO | 299 ± 3 | [1,3] hydrogen shift |


From CN1CNN(C)C1(N)F

| product | barrier (kJ/mol) | kind |
|---|---|---|
| CN1CNN(C)C1=N.F | 51 ± 3 | loss of hydrogen fluoride |
| CNNCN(C)C(=N)F | 333 ± 3 |  |
| CF.CN1NCN=C1N | 336 ± 3 | loss of fluoromethane |